Calculated reaction energies (electronic energies, gas phase; reactants and products apart; closed-shell steps only; from a machine-learned potential)

Start: C1N=C1C1CO1.NC1(Cl)OCP1

| product | reaction energy (kcal/mol) | kind |
|---|---|---|
| N[C]OCP(Cl)N1C[C@H]1[C@@H]1CO1 | -38.9 ± 0.8 |  |
| Cl[C@]1(N[C@]2([C@H]3CO3)CN2)OCP1 | -25.3 ± 0.8 | addition |

* * *

Start: CCO[Si@](C)(CC)[C@@H](C)OC

| product | reaction energy (kcal/mol) | kind |
|---|---|---|
| CCO[Si@@](C)(OC)[C@H](C)CC | -38.1 ± 0.8 |  |
| C=C.CC[Si@@](C)(O)[C@@H](C)OC | +14.6 ± 0.8 | loss of ethylene |

* * *

Start: C=C(N)CSC.CSC1(S)C=C1

| product | reaction energy (kcal/mol) | kind |
|---|---|---|
| CSCC(=N)C[C@H]1C[C@]1(S)SC | -51.9 ± 0.8 | addition |
| C=C(N)CSC[C@H]1C[C@@]1(S)SC | -48.4 ± 0.8 | addition |

* * *

Start: CC(NN)C(=O)F

| product | reaction energy (kcal/mol) | kind |
|---|---|---|
| CC1NNC1=O.F | +16.9 ± 0.5 | loss of hydrogen fluoride |
| CC(=N)C(=O)F.N | -11.9 ± 0.5 | loss of ammonia |
| C/C(NN)=C(/O)F | +20.2 ± 0.5 |  |
| C[C@H]1NN[C@@]1(O)F | +17.3 ± 0.5 |  |
| CC(=C=O)NN.F | +36.3 ± 0.5 | loss of hydrogen fluoride |
| C[C@H]1N(N)[C@]1(O)F | +30.1 ± 0.5 |  |

* * *

Start: CSC1CNC2=C1S2

| product | reaction energy (kcal/mol) | kind |
|---|---|---|
| [CH2-]/[NH+]=C1/S/C1=C/SC | +4.8 ± 0.6 | ring opening |
| CSC/C=C1/SC1=N | -38.1 ± 0.6 |  |
| C[S+]1[C-]2C(S)=NCC21 | -12.1 ± 0.6 |  |
| CSC1CN=CC1=S | -62.8 ± 0.6 |  |

* * *

Start: CCC(CC)C1CC1=O

| product | reaction energy (kcal/mol) | kind |
|---|---|---|
| C=C(O)C=C(CC)CC | -15.8 ± 0.4 |  |
| CCC(CC)CC=C=O | -17.7 ± 0.4 |  |
| C=C(C=O)C(CC)CC | -21.6 ± 0.4 |  |
| CCC(CC)C1C=C1O | +22.6 ± 0.4 | [1,3] hydrogen shift |

* * *

Start: BC(=C=CC(N)Cl)NC

| product | reaction energy (kcal/mol) | kind |
|---|---|---|
| BC(=C=CC=N)NC.Cl | +14.1 ± 0.6 | loss of hydrogen chloride |
| CNC([BH2-]Cl)=C=CC=[NH2+] | -14.5 ± 0.7 | [1,5] shift of a group |
| BC(=C=C=CN)NC.Cl | +21.1 ± 0.7 | loss of hydrogen chloride |
| BC(/C=C/C(N)Cl)=N\C | -6.4 ± 0.6 | [1,3] hydrogen shift |

* * *

Start: NNC1NP1(N)(Cl)C(=O)C(=O)O

| product | reaction energy (kcal/mol) | kind |
|---|---|---|
| N=CNN.NP(Cl)C(=O)C(=O)O | -19.9 ± 0.8 | retro-[2+1] cycloaddition |
| NC(=O)C(=O)O.NNC1NP1Cl | -20.5 ± 0.8 |  |